Computed activation energies (gas phase, electronic energies; relative to separate molecules; closed-shell steps only)

**C=C1SOCC(=O)C1N**

| product | barrier (kcal/mol) |
|---|---|
| CC(=S)C(N)C(=O)C=O | 52.5 ± 0.7 |
| C=C1SOC[C@@]2(O)N[C@@H]12 | 59.6 ± 0.7 |
| C=C1SOC=C(O)C1N | 74.7 ± 0.6 |
| C=C(C=N)SOC[C]O | 81.1 ± 0.6 |

* * *

**C/N=C/N(C)C(F)(Br)N(C)C**

| product | barrier (kcal/mol) |
|---|---|
| C/N=C(\F)N(C)/C=N/C.CBr | 62.3 ± 0.8 |
| CN1[CH-][NH+](C)CN(C)C1(F)Br | 71.0 ± 2.2 |
| C=NC(F)(Br)N(C)C.[CH]NC | 85.2 ± 0.8 |
| C=N/C=N/C.C[NH+](C)[C-](F)Br | 95.1 ± 0.8 |

* * *

**C1=NOCON1.N=C1OC(=O)C1=O**

| product | barrier (kcal/mol) |
|---|---|
| N=C(O)C(=O)C(=O)N1C=NOCO1 | 18.9 ± 0.9 |

* * *

**CC/C(C)=N/SC**

| product | barrier (kcal/mol) |
|---|---|
| C=S.CCC(C)=N | 56.0 ± 0.5 |
| C/C=C(\C)NSC | 65.6 ± 0.5 |
| C.C=C(CC)N=S | 79.7 ± 0.5 |

* * *

**C=C[C@@H](CNC)[C@@H]1C[C@H]1C**

| product | barrier (kcal/mol) |
|---|---|
| C/C=C/[C@@H]1C[C@H]1C.C=NC | 51.4 ± 0.7 |
| C=CC(=C)[C@@H]1C[C@H]1C.CN | 64.8 ± 0.7 |
| C=C[C@@H](C)[C@@H](C=C)CNC | 82.1 ± 0.7 |

* * *

**N[C@@]1(N=O)C(=O)O[C@H]1O**

| product | barrier (kcal/mol) |
|---|---|
| N/C(=C\O)N=O.O=C=O | 22.2 ± 0.6 |
| N/C(=N\O)C(=O)OC=O | 23.7 ± 0.7 |
| NC1=C([O-])OC(O)[N+]1=O | 27.7 ± 0.6 |
| NC1=NOC1=O.O=CO | 41.9 ± 0.6 |
| NC(C=O)(N=O)C(=O)O | 55.5 ± 0.7 |
| N=C(N=O)C(O)OC=O | 57.1 ± 2.1 |

* * *

**ClC#COC1C=N1**

| product | barrier (kcal/mol) |
|---|---|
| O=C=C(Cl)C1C=N1 | 20.4 ± 0.5 |
| [C-]#[N+]COC#CCl | 45.0 ± 0.5 |

* * *

**N=C1OCNC/C1=C(\N)S**

| product | barrier (kcal/mol) |
|---|---|
| NC(=S)C1=C(N)OCNC1 | 15.9 ± 0.7 |
| N=C1OCNC/C1=C(\[NH3+])[S-] | 37.4 ± 0.7 |
| N=C=C(CNCO)C(N)=S | 43.5 ± 0.7 |